Loss of hydrogen cyanide: 12 computed examples (gas phase, no zero-point energy; products apart; closed-shell steps only; ±0.6 kcal/mol)

reaction energy, barrier in kcal/mol
- N=CCCOCS → C#N.CCOCS: 6.9, 101.7
- CSNNC(O)(C=N)/C=C/Cl → C#N.CSNN/C(O)=C/CCl: 7.6, 51.4
- CC(C)/C(=C/F)OC=N → C#N.CC(C)C(=O)CF: -3.9, 39.4
- CCCN(C=N)C=O → C#N.CCC/N=C/O: 23.7, 39.2
- CC1=C(C)N(C=N)CC1=N → C#N.CC1=C(C)C(=N)CN1: 17.0, 69.1
- C/C(CCN)=C(\O)C#N → C#N.CC(=C=O)CCN: 23.8, 81.8
- C=NC(F)/C(O)=C/S → C#N.O/C(=C\F)CS: 9.6, 53.1
- C=NP1=[O+]CCOC=1[S-] → C#N.SC1=POCCO1: 18.9, 38.3
- C=NN(C)C(=O)/C(C)=C/C → C#N.C/C=C(C)/C(O)=N\C: -1.1, 50.8
- CC(C=N)C=O → C#N.CCC=O: 7.5, 93.4
- CC(C)(C=N)CCCO → C#N.CC(C)CCCO: 10.4, 101.3
- CC(C=N)C=O → C#N.C/C=C\O: 16.0, 39.8